Loss of formic acid, calculated (electronic energies, gas phase; products apart; closed-shell steps only; ±0.03 eV)

(barrier, reaction energy; eV)
C/C(CCl)=N\OC(=O)O>>C=C(CCl)N=O.O=CO  3.56  1.96
CCC(C)(O)CCOC=O>>C=CC(C)(O)CC.O=CO  2.36  0.67
C[C@H]1/C(=C(/N)O)[C@H]1C(=O)O>>CC1C=C1C(=N)O.O=CO  3.36  1.48
N#CC1CN(OC=O)C1>>N#CC1C=NC1.O=CO  1.84  -0.84